Substitution at oxygen: 6 computed examples (gas phase, no zero-point energy; relative to the pair in contact; products in contact; ±0.02 eV)

(barrier, reaction energy; eV)
O=C(CCCO)OO.[Br-]>>O=C([O-])CCCO.OBr  1.02  -0.38
C=[N+]([O-])[O-].CSC(C)=O>>C=N[O-].CC(=O)S(C)=O  2.38  0.53
CC(=O)OO.[Cl-]>>CC(=O)[O-].OCl  0.83  -0.37
O=C(C[SiH3])OO.[Cl-]>>O=C([O-])C[SiH3].OCl  0.95  -0.53
O=C(CO)OO.[Cl-]>>O=C([O-])CO.OCl  0.78  -0.61
O=C(CC(F)F)OO.[Cl-]>>O=C([O-])CC(F)F.OCl  0.91  -0.65